Loss of acetone, calculated reaction energy and barrier (electronic energies, gas phase; products apart; closed-shell steps only; machine-learned potential, ±2 kJ/mol)

reaction energy, barrier in kJ/mol
- BCOCC(C)(C)O → BCOC.CC(C)=O: 61, 408
- CC(C)(O)CC(N)F → CC(C)=O.CC(N)F: 35, 368
- CC(N=O)C(C)(C)O → C/C=N\O.CC(C)=O: -21, 120
- CC(N=O)C(C)(C)O → C/C=N/O.CC(C)=O: -21, 115
- CC(N=O)C(C)(C)O → C/C=[NH+]/[O-].CC(C)=O: 32, 181
- C=C(C)OCC(Cl)OC → C=C(Cl)OC.CC(C)=O: 20, 231